Calculated barriers (gas phase, no zero-point energy; relative to separate molecules; ±4 kJ/mol)

Start: CC(=O)O.FCc1ccccn1
1. CC(=O)OC1C=CC=C(CF)N1; barrier 77 kJ/mol
2. C=C(O)OC1C=CC=C(CF)N1; barrier 195 kJ/mol
3. CC(=O)OC1C=NC(CF)=CC1; barrier 240 kJ/mol
4. C=C(O)OC1C=C(CF)N=CC1; barrier 281 kJ/mol
5. O=C(O)CC1C=CNC(CF)=C1; barrier 336 kJ/mol

Start: Nc1ccccc1.OCc1ccccn1
1. NC1=CC=C[C@@H]2[C@@H]3C=C[C@@](CO)(N=C3)[C@H]12; barrier 187 kJ/mol

Start: C#CCc1ccccn1.Nc1ccccc1
1. C=C(Cc1ccccn1)C1C=CC=CC1=N; barrier 179 kJ/mol

Start: B.CC#Cc1ccccn1
1. BC1C=CC=NC1=C=CC; barrier 131 kJ/mol
2. BC1C=CCC(C#CC)=N1; barrier 145 kJ/mol